Lowest calculated barriers found (gas phase, no zero-point energy; relative to separate molecules; ±1.8 kJ/mol)

product, barrier, reaction energy (kJ/mol)

CC#CC1C=CCC1.O=CO
CC(=C=C1C=CCC1)C(O)O	147	-22
C=C=C(C(O)O)C1C=CCC1	160	10
CC#CC1=CC(C(O)O)CC1	165	-37
C/C(=C\C1C=CCC1)OC=O	206	-103
CC(=C=C1C=CCC1)OCO	215	18
CC#C[C@@H]1CC[C@H](C(=O)O)C1	305	-122